Calculated reactions (electronic energies, gas phase; relative to separate molecules; closed-shell steps only)

reaction, barrier (kcal/mol)
C=P(C)(C)C.COC(=O)OC >> CCP(C)(C)(C)OC(=O)OC  19.7 ± 0.8
C=CCOC(=O)OC.O=[N+]([O-])O >> COC(=O)OCC1CON(O)O1  29.4 ± 0.9
COC(=O)OCBr.O=[N+]([O-])O >> Br.C=O.COC(=O)O[N+](=O)[O-]  49.6 ± 0.8
COC(=O)OCBr.O=[N+]([O-])O >> CO[N+](=O)[O-].O=C(O)OCBr  59.4 ± 0.8
C=[N+](C)[O-].COC(=O)OCC=O >> COC(=O)OCC1OCN(C)O1  6.2 ± 0.8
C=[N+](C)[O-].COC(=O)OCC=O >> CON(C)COC(=O)OCC=O  66.8 ± 0.9
C=[N+](C)[O-].COC(=O)OCC=O >> C=NOC(OC)(OC)OCC=O  72.0 ± 0.8
C=[N+](C)[O-].COC(=O)OCC(N)=O >> COC(=O)OCC(=N)OCN(C)O  9.1 ± 0.9
C=[N+](C)[O-].COC(=O)OCC(N)=O >> COC(=O)OCC(=O)NCN(C)O  21.5 ± 0.9
C=[N+](C)[O-].COC(=O)OCC(N)=O >> C=[N+]([O-])C(N)(COC(=O)OC)OC  79.5 ± 0.9
C=[N+](C)[O-].COC(=O)OCC(N)=O >> C=NOC(=O)OCC(N)=O.COC  85.7 ± 0.9
C=[N+](C)[O-].COC(=O)OCCN >> COC(=O)OCCNCN(C)O  21.0 ± 0.8
C=[N+](C)[O-].COC(=O)OCCN >> COC(=O)OCN(C)OCCN  70.1 ± 0.8
C=[N+](C)[O-].COC(=O)OC >> COC(=O)OCN(C)CO  65.3 ± 0.7
C=[N+](C)[O-].COC(=O)OC >> COC(O)(/C=[N+](\C)[O-])OC  73.5 ± 0.7
C=[N+](C)[O-].COC(=O)OC >> C=[N+]([O-])COC(OC)OC  120.0 ± 2.1
C=[N+](C)[O-].COC(=O)OCc1cccs1 >> C=NOC(=O)OC.COCc1cccs1  88.5 ± 1.1